Calculated reactions, lowest barriers found (gas phase, electronic energies; relative to separate molecules; from a machine-learned potential, ±0.9 kcal/mol)

From C=CC(O)CO.ON1CC2=C1C2

| product | barrier (kcal/mol) | reaction energy (kcal/mol) | kind |
|---|---|---|---|
| OC/C(O)=C/C[C@]12C[C@H]1CN2O | 3.5 | -100.4 | addition |